Calculated barriers (gas phase, no zero-point energy; relative to the pair in contact)

FC/C=C\CCl.[CH2-]C#N

| product | barrier (kcal/mol) |
|---|---|
| C=CC(CF)CC#N.[Cl-] | 9.4 ± 0.6 |
| C=CC(CCl)CC#N.[F-] | 11.4 ± 0.6 |
| CC#N.FC/C=C\[CH-]Cl | 13.5 ± 0.6 |
| C=C/C=C/F.CC#N.[Cl-] | 16.9 ± 0.6 |

Cl/C=C/CCl.O=P([O-])(O)O

| product | barrier (kcal/mol) |
|---|---|
| O=P(O)(O)OC/C=C/Cl.[Cl-] | 24.3 ± 0.7 |
| O=P(O)(O)O/C=C\CCl.[Cl-] | 44.0 ± 0.7 |

C=CCCl.O=P([O-])(O)O

| product | barrier (kcal/mol) |
|---|---|
| C=CCOP(=O)(O)O.[Cl-] | 23.4 ± 0.6 |
| C=CC[OH+]P(=O)([O-])O.[Cl-] | 40.9 ± 0.6 |

Nc1ccc(/C=C/CCl)cc1.[F-]

| product | barrier (kcal/mol) |
|---|---|
| F.Nc1ccc([CH-]/C=C\Cl)cc1 | 7.3 ± 0.9 |
| Nc1ccc(/C=C/CF)cc1.[Cl-] | 13.4 ± 0.8 |
| C=CC(F)c1ccc(N)cc1.[Cl-] | 19.0 ± 0.8 |

CN(C)/C=C/CCl.[F-]

| product | barrier (kcal/mol) |
|---|---|
| C=CC(F)N(C)C.[Cl-] | 10.6 ± 0.6 |
| C=C/C=N\C.CF.[Cl-] | 62.1 ± 0.6 |
| C=NC.F.[CH-]=CCCl | 76.5 ± 0.6 |

C=CCCl.[F-]

| product | barrier (kcal/mol) |
|---|---|
| C=C=C.F.[Cl-] | 7.8 ± 0.3 |
| C=CCF.[Cl-] | 8.1 ± 0.4 |
| C=CF.[CH2-]Cl | 58.8 ± 0.4 |

CS(=O)/C=C/CCl.[F-]

| product | barrier (kcal/mol) |
|---|---|
| C/S([O-])=C\C=C\Cl.F | 4.7 ± 0.6 |
| CS(=O)/C=C/CF.[Cl-] | 9.4 ± 0.6 |
| C=CC(F)S(C)=O.[Cl-] | 12.2 ± 0.6 |
| CS(=O)/C=[C-]/CCl.F | 12.5 ± 0.6 |
| C/S([O-])=C/C(F)CCl | 15.8 ± 0.6 |

[F-].[SiH3]/C=C/CCl

| product | barrier (kcal/mol) |
|---|---|
| F.[SiH3]/C=C/[CH-]Cl | 1.0 ± 0.4 |
| FC/C=C/[SiH3].[Cl-] | 7.4 ± 0.4 |
| F.[SiH3]/[C-]=C\CCl | 32.0 ± 0.4 |

COC/C=C/CCl.[F-]

| product | barrier (kcal/mol) |
|---|---|
| C=C/C=C\OC.F.[Cl-] | 8.5 ± 0.6 |
| C=C/C=C/OC.F.[Cl-] | 10.1 ± 0.6 |
| COC/C=C/CF.[Cl-] | 10.6 ± 0.6 |
| C=CC(F)COC.[Cl-] | 13.1 ± 0.6 |

ClC/C=C/C1CC1.[OH3+]

| product | barrier (kcal/mol) |
|---|---|
| Cl.O.[CH2+]/C=C/C1CC1 | 8.0 ± 0.6 |

O=[N+]([O-])/C=C\CCl.[OH3+]

| product | barrier (kcal/mol) |
|---|---|
| Cl.O.O=[N+]1C=CCO1 | 9.6 ± 0.6 |

C=C(C)/C=C/CCl.[OH3+]

| product | barrier (kcal/mol) |
|---|---|
| O.[CH2+]/C(C)=C/CCCl | 6.9 ± 0.6 |